Calculated reactions, lowest barriers found (electronic energies, gas phase; relative to separate molecules; products apart, ions in contact; closed-shell steps only)

Start: CCC(CS)C(N)=C=O

| product | reaction energy (kJ/mol) | barrier (kJ/mol) |
|---|---|---|
| CC[C@H]1CSC(=O)[C@H]1N | -146 ± 3 | 148 ± 3 |
| CC[C@H]1CS[C@@H]1N.[C-]#[O+] | -44 ± 3 | 175 ± 3 |
| CCC1CSC(O)=C1N | -77 ± 3 | 183 ± 3 |
| CC[C@H]1CS[C@H]1N.[C-]#[O+] | -37 ± 3 | 198 ± 3 |
| C/C=C/CS.NC#CO | 220 ± 3 | 293 ± 3 |

---

Start: CP(C)CN([N+]#N)[B-](F)(F)F

| product | reaction energy (kJ/mol) | barrier (kJ/mol) |
|---|---|---|
| CP1(C)=NN=[N+]([B-](F)(F)F)C1 | -54 ± 3 | 59 ± 3 |
| CP(C)/C=[NH+]\[B-](F)(F)F.N#N | -260 ± 3 | 135 ± 3 |
| CP(C)/C=[N+](\N=N)[B-](F)(F)F | 22 ± 3 | 245 ± 4 |
| CP(C)/C=[N+](/N=N)[B-](F)(F)F | 26 ± 3 | 260 ± 3 |

---

Start: C=C(F)C(=C=N)C(S)(Br)CO

| product | reaction energy (kJ/mol) | barrier (kJ/mol) |
|---|---|---|
| Br.C=C(F)C(=C=N)C(=S)CO | 44 ± 3 | 81 ± 3 |
| C/C(F)=C(/C#[NH+])C([S-])(Br)CO | 91 ± 3 | 137 ± 3 |
| C=C(F)[C@]1([C]N)S[C@@]1(Br)CO | 102 ± 3 | 168 ± 3 |
| C/C(F)=C(\C#N)C(S)(Br)CO | -99 ± 3 | 173 ± 3 |
| Br.C=C(F)C1C(=N)OCC1=S | -41 ± 3 | 204 ± 3 |
| C=C(F)[C@H]1C(=N)OC[C@]1(S)Br | -96 ± 3 | 236 ± 3 |
| C[C@]1(F)OC[C@](S)(Br)C1=C=N | -77 ± 3 | 242 ± 3 |
| C=C=C(C#N)C(S)(Br)CO.F | 18 ± 3 | 254 ± 3 |

---

Start: BC(C)CC(=O)CCC

| product | reaction energy (kJ/mol) | barrier (kJ/mol) |
|---|---|---|
| C=C[BH2-]CC(=[OH+])CCC | 77 ± 3 | 155 ± 3 |
| CCCC1=[O+][BH2-]CCC1 | -65 ± 3 | 156 ± 3 |
| BC(C)/C=C(/O)CCC | 47 ± 3 | 287 ± 3 |
| BC(C)C/C(O)=C/CC | 42 ± 3 | 301 ± 3 |
| BC(C)C=C=O.CCC | 120 ± 3 | 360 ± 3 |

---

Start: CS/N=C(\CCl)OCF

| product | reaction energy (kJ/mol) | barrier (kJ/mol) |
|---|---|---|
| CSN(CF)C(=O)CCl | -64 ± 3 | 233 ± 3 |
| C.FCO/C(=C\Cl)N=S | 170 ± 9 | 325 ± 3 |
| [CH2-][SH+]/N=C(\CCl)OCF | 217 ± 3 | 325 ± 3 |
| C.FCO/C(=C/Cl)N=S | 177 ± 9 | 342 ± 9 |

---

Start: CC#CN(C)S.FC1=NNN1

| product | reaction energy (kJ/mol) | barrier (kJ/mol) |
|---|---|---|
| C/C(=C\N(C)S)N1NN=C1F | -157 ± 3 | 231 ± 3 |

---

Start: C#CC(C)(C=C)OC

| product | reaction energy (kJ/mol) | barrier (kJ/mol) |
|---|---|---|
| C#C/C(C)=C\C.C=O | 16 ± 1 | 187 ± 1 |
| C=C=C(C)C=C.C=O | 18 ± 1 | 193 ± 2 |
| C#C/C(C)=C/C.C=O | 22 ± 1 | 199 ± 1 |
| C=CC(C)=C=COC | -29 ± 1 | 274 ± 1 |
| C#C.C=C=C(C)OC | 145 ± 1 | 298 ± 1 |

---

Start: CCPCC(O)Br

| product | reaction energy (kJ/mol) | barrier (kJ/mol) |
|---|---|---|
| Br.CCPCC=O | 49 ± 2 | 118 ± 2 |
| Br.CCP/C=C/O | 80 ± 2 | 163 ± 2 |
| C=CO.CCPBr | 37 ± 2 | 225 ± 2 |
| C=CBr.CCPO | 59 ± 2 | 346 ± 2 |
| CCPC.O=CBr | 55 ± 2 | 382 ± 2 |

---

Start: CN1OC(C)(C)C1Cl

| product | reaction energy (kJ/mol) | barrier (kJ/mol) |
|---|---|---|
| C/N=C\Cl.CC(C)=O | -134 ± 2 | 162 ± 9 |
| C=C(C)C(Cl)N(C)O | -13 ± 2 | 255 ± 2 |

---

Start: COC/[O+]=C/C=C/C1CC1

| product | reaction energy (kJ/mol) | barrier (kJ/mol) |
|---|---|---|
| C=O.C=[O+]C/C=C/C1CC1 | 127 ± 2 | 185 ± 2 |
| C/C=C/C=C/C=[O+]/COC | -46 ± 2 | 274 ± 9 |

---

Start: CC(N)(F)C(C)(C)CF

| product | reaction energy (kJ/mol) | barrier (kJ/mol) |
|---|---|---|
| CC(=N)C(C)(C)CF.F | 68 ± 3 | 170 ± 3 |
| C=C(N)C(C)(C)CF.F | 82 ± 3 | 172 ± 3 |
| C=C(F)C(C)(C)CF.N | 106 ± 3 | 329 ± 3 |
| CC[C@](C)(F)[C@@](C)(N)F | -16 ± 3 | 351 ± 3 |
| CC(C)(F)CC(C)(N)F | -23 ± 3 | 378 ± 3 |
| C.CC(C)(CF)C(=N)F | 73 ± 3 | 398 ± 9 |

---

Start: CC/C(=N\C)N(N)CCl

| product | reaction energy (kJ/mol) | barrier (kJ/mol) |
|---|---|---|
| CC/C(NC)=[N+](/[NH-])CCl | 104 ± 3 | 116 ± 3 |